Partners for FCC1CC1: lowest computed barriers found (gas phase, no zero-point energy; reactants and products apart; closed-shell steps only; ±0.02 eV)

- formaldehyde oxide → OOCC1(CF)CC1 (barrier 0.78 eV, reaction energy -2.34 eV)
- ammonia → F.NCC1CC1 (barrier 2.67 eV, reaction energy -0.07 eV)
- hydrogen bromide → BrCC1CC1.F (barrier 1.27 eV, reaction energy -0.37 eV)
- dimethylamine → C=CCCN(C)C.F (barrier 2.90 eV, reaction energy -0.56 eV)
- dimethylborane → CB(C)C(F)C1CC1.[H][H] (barrier 1.27 eV, reaction energy +0.15 eV)
- methylamine → CNCC1CC1.F (barrier 2.54 eV, reaction energy -0.22 eV)